Calculated relative energies of isomers, kcal/mol (electronic energies, gas phase; best shapes found; ±0.6 kcal/mol)

isomer,energy
C=C1C=C([O-])C=[NH+]1,0
C=C=CC(=O)C=N,8
C#C/C=C(\O)C=N,9
C=C=C=C(O)C=N,20
C=C=CC(O)=C=N,33

isomer,energy
C/C(F)=N/CC(C)Cl,0
C/C(F)=N/C(C)CCl,0
C=CCNC(C)(F)Cl,11
C[C@H]1CN1[C@@](C)(F)Cl,19

isomer,energy
C=C/C(=C/C)S[SiH2]CN,0
NC[SiH2]C1=CCCC1S,1
C=CC1(S)CCNC[SiH2]1,9
C=C[C@]1(S)[SiH2]CN[C@H]1C,9
C=C[C@]1(S)[SiH2]CN[C@@H]1C,10
C=C[C@]1([SiH2]CN)S[C@@H]1C,15
C=CC1([SiH2]CN)CCS1,19
C=CC(S)(C=C)[SiH2]CN,23

isomer,energy
CC1=CCC(=O)C1(O)Br,0
C=C/C(C)=C(/O)C(=O)Br,13
CC1=C(O)C(=O)C1CBr,19
CC1=CCOC(Br)=C1O,26
C/C(=C/CBr)C(O)=C=O,33
C=C=C(C)/C(O)=C(\O)Br,47

isomer,energy
C=C=C(C)OC(O)C(=O)F,0
CC#CCOC(O)(F)C=O,6
CC#CCO[C@]1(F)O[C@H]1O,25

isomer,energy
NN[C@H](O)[C@@H](N)C=O,0
N=C(CO)C(O)NN,6
NN[C@H](O)[C@]1(N)CO1,14